Calculated start, saddle point and product (gas phase, no zero-point energy; ±0.7 kcal/mol)

BNC(=C=C(C)N)CO → BN/C(=C\C(C)=[NH2+])C[O-] ([1,4] hydrogen shift)

Start (Å)
B 3.3 -0.4 0.6
N 2.0 -0.7 0.2
C 0.8 0.1 0.4
C -0.3 -0.2 -0.1
C -1.5 -0.5 -0.5
C -2.0 -0.1 -1.9
N -2.4 -1.4 0.1
C 1.0 1.4 1.1
O -0.2 2.1 1.3
H 3.6 0.5 1.2
H 4.1 -1.2 0.3
H 1.8 -1.5 -0.3
H -1.3 0.5 -2.4
H -2.9 0.4 -1.8
H -2.2 -1.0 -2.5
H -3.4 -1.2 -0.0
H -2.2 -1.5 1.1
H 1.8 2.0 0.6
H 1.5 1.2 2.1
H -0.8 1.8 0.7

Saddle point (Å), 35.0 kcal/mol above the start
B 3.0 -0.0 -0.2
N 1.6 -0.3 -0.2
C 0.7 0.4 0.5
C -0.7 0.2 0.6
C -1.5 -0.6 -0.2
C -1.3 -0.8 -1.7
N -2.7 -1.1 0.3
C 1.0 1.6 1.4
O -0.2 2.1 2.0
H 3.4 0.9 0.4
H 3.7 -0.7 -0.9
H 1.3 -1.0 -0.7
H -0.4 -0.3 -2.0
H -2.1 -0.3 -2.2
H -1.3 -1.8 -1.9
H -3.4 -1.5 -0.3
H -2.9 -0.9 1.2
H 1.5 2.3 0.8
H 1.7 1.2 2.2
H -1.0 0.9 1.5

Product (Å), +31.7 kcal/mol from the start
B 2.9 0.1 -0.4
N 1.5 -0.1 -0.4
C 0.6 0.5 0.6
C -0.7 0.3 0.6
C -1.6 -0.4 -0.3
C -1.2 -1.0 -1.6
N -2.9 -0.5 0.0
C 1.1 1.4 1.7
O 0.1 1.8 2.5
H 3.4 0.8 0.4
H 3.5 -0.5 -1.3
H 1.1 -0.7 -1.0
H -0.6 -0.3 -2.2
H -2.0 -1.4 -2.2
H -0.6 -1.9 -1.4
H -3.5 -1.0 -0.6
H -3.2 -0.1 0.9
H 1.7 2.1 1.2
H 1.9 0.7 2.2
H -1.1 0.8 1.5

Changing bonds at start, saddle and product (Å; atoms numbered as listed): O9-H20 0.96, 1.48, 1.93; C4-H20 2.19, 1.20, 1.10


C=C1OC1CC(=O)F → O=C(F)CC1CC1=O ([1,3] shift of a group)

Start (Å)
C -2.3 -0.4 -0.7
C -1.0 -0.8 -0.5
O -0.4 -1.9 -0.0
C 0.4 -0.7 -0.4
C 1.1 -0.0 0.8
C 1.4 1.4 0.4
O 1.2 2.4 1.0
F 2.2 1.4 -0.7
H -2.4 0.6 -1.1
H -3.1 -1.0 -0.5
H 1.0 -0.8 -1.3
H 2.0 -0.5 1.0
H 0.4 0.0 1.6

Saddle point (Å), 30.6 kcal/mol above the start
C -2.2 -0.8 -0.3
C -0.9 -1.2 -0.5
O -0.3 -2.4 -0.7
C 0.3 -0.4 -0.6
C 0.8 0.4 0.6
C 1.6 1.6 0.3
O 1.5 2.7 0.6
F 2.6 1.2 -0.6
H -2.3 0.2 0.1
H -3.0 -1.5 -0.4
H 1.0 -0.5 -1.4
H 1.4 -0.2 1.3
H -0.1 0.8 1.2

Product (Å), -8.2 kcal/mol from the start
C -1.4 -0.4 -0.6
C -0.8 -1.6 -0.1
O -1.0 -2.7 0.3
C 0.2 -0.6 -0.4
C 0.8 0.2 0.7
C 1.0 1.6 0.3
O 0.5 2.6 0.8
F 1.9 1.7 -0.7
H -1.9 0.2 0.0
H -1.7 -0.4 -1.7
H 0.7 -0.7 -1.4
H 1.8 -0.3 0.9
H 0.3 0.1 1.6

Changing bonds at start, saddle and product (Å; atoms numbered as listed): O3-C4 1.48, 2.11, 2.56; C1-C4 2.69, 2.50, 1.57